Loss of hydrogen fluoride, calculated barrier and reaction energy (gas phase, no zero-point energy; products apart; closed-shell steps only; ±0.6 kcal/mol)

(barrier, reaction energy; kcal/mol)
CC(/C=N/O)=C\C(C)F | C=C/C=C(C)/C=N/O.F | 63.6 | 14.7
C=C1SNCC1F | C=C1C=CNS1.F | 63.4 | 6.6
N=CC1(F)OC=CO1 | F.N=C=C1OC=CO1 | 58.3 | 44.1
C[C@H](O)[C@@H](F)C(=O)O | C/C(O)=C\C(=O)O.F | 70.1 | 1.2
CC/C=C(\F)C(C=O)CC | CCC=C=C(C=O)CC.F | 66.6 | 19.4